Easiest reactions found, calculated (gas phase, no zero-point energy; reactants and products apart; closed-shell steps only; machine-learned potential, ±0.7 kcal/mol)

Reactions of CC1CN(N)S1.FPC1=NSS1

| product | barrier (kcal/mol) | reaction energy (kcal/mol) |
|---|---|---|
| C1=NSS1.CC1CN(NPF)S1 | 70.7 | -8.8 |

Reactions of C#C/N=C(/C)F.OCCP

| product | barrier (kcal/mol) | reaction energy (kcal/mol) |
|---|---|---|
| C#CN(PCCO)C(C)F | 65.4 | -24.8 |

Reactions of CN[C@@H](C)[C@](C)(O)OCF

| product | barrier (kcal/mol) | reaction energy (kcal/mol) |
|---|---|---|
| CNC(C)C(C)=O.OCF | 54.3 | 15.9 |